Loss of ketene: 11 computed examples (gas phase, electronic energies; products apart; closed-shell steps only)

reaction energy in kJ/mol
C#CO[C@]1(F)OCO[C@H]1CC | C=C=O.CCC1=C(F)OCO1 | -1 ± 3
C#COC1=C(N)C1 | C=C=C=N.C=C=O | -152 ± 2
C=C=C=NC(C)=O | C=C=O.C=CC#N | -42 ± 2
C#COC1(C)CP1F | C=C1CP1F.C=C=O | -33 ± 2
C#COC1(C)CP1F | C=C=O.CC1=CP1F | -69 ± 2
C#COC1=C(N)C1 | C=C=O.NC1=C=C1 | -59 ± 2
C=C(C)C(N)(F)C(=C)O | C=C=O.CC(C)=C(N)F | 81 ± 3
CC(=O)CCN(C#[NH+])[B-](F)(F)F | C=C=O.CCN(C#[NH+])[B-](F)(F)F | 126 ± 4
CPC(=O)CF | C=C=O.CPF | 4 ± 2
C=COC(=C)C#CC=O | C=C=C=CC=O.C=C=O | 36 ± 2
CC(=S)NC(=O)C=C=O | C=C=O.CC(=S)N=C=O | 101 ± 3